Computed reactions and their energies (gas phase, no zero-point energy; products in contact; ±2 kJ/mol)

From NC1(CBr)CCC1=S

| product | reaction energy (kJ/mol) | kind |
|---|---|---|
| [Br-].[NH2+]=C1CCC(=S)C1 | -53 | loss of bromide |
| C=C(S)CC(=N)CBr | -19 |  |
| NC1(CBr)CC=C1S | +17 |  |
| N/C(=C\Br)CCC=S | -9 |  |
| CCC(=S)C(=N)CBr | -32 |  |